Computed reactant, transition state and product (electronic energies, gas phase; from a machine-learned potential, ±0.02 eV)

C=C1S[C@@H](C)[C@H]1Cl → C=C(Cl)[C@H]1S[C@H]1C

14
reactant, positions in Å
C -2.20 1.02 0.23
C -0.94 0.70 0.48
S -0.12 -0.14 1.81
C 1.10 -0.26 0.43
C 1.08 -1.61 -0.25
C 0.33 0.86 -0.30
Cl 0.21 0.76 -2.07
H -2.45 1.50 -0.70
H -2.99 0.79 0.93
H 2.10 0.03 0.74
H 1.46 -2.37 0.43
H 1.72 -1.60 -1.14
H 0.07 -1.88 -0.55
H 0.79 1.83 -0.08

14
transition state, 2.50 eV above the reactant
C -2.18 0.70 -0.12
C -0.90 0.80 0.05
S 0.12 0.11 2.03
C 1.19 -0.26 0.58
C 0.94 -1.55 -0.16
C 0.47 0.96 0.18
Cl 0.11 1.22 -2.20
H -2.58 0.84 -1.11
H -2.83 0.49 0.71
H 2.23 -0.06 0.81
H 1.33 -2.39 0.41
H 1.45 -1.50 -1.13
H -0.12 -1.69 -0.34
H 0.90 1.94 0.26

14
product, 0.05 eV relative to the reactant
C -2.03 0.70 -0.32
C -0.74 0.93 -0.55
S 0.12 0.18 2.05
C 1.19 -0.28 0.65
C 0.90 -1.55 -0.11
C 0.37 0.95 0.43
Cl -0.18 1.29 -2.16
H -2.75 0.72 -1.12
H -2.35 0.48 0.68
H 2.23 -0.09 0.85
H 1.27 -2.41 0.44
H 1.39 -1.52 -1.08
H -0.17 -1.67 -0.26
H 0.90 1.89 0.47

Bond lengths, start to saddle to product (Å; atoms in order): C2–S3 1.77, 2.32, 2.84; C6–Cl7 1.78, 2.41, 2.68; C2–Cl7 2.80, 2.50, 1.74; S3–C6 2.38, 2.06, 1.81